Computed reactant, transition state and product (gas phase, no zero-point energy; ±0.6 kcal/mol)

CSNCNOC=O → CSN1CNOC1O

Reactant (Å):
C 0.95 1.82 1.03
S 1.31 0.21 1.75
N 0.90 -0.82 0.48
C -0.34 -1.57 0.53
N -1.19 -1.41 -0.64
O -1.50 -0.00 -0.73
C -0.97 0.59 -1.80
O -0.32 0.05 -2.66
H -0.11 1.93 0.83
H 1.26 2.55 1.78
H 1.53 1.96 0.12
H 1.69 -1.33 0.12
H -0.90 -1.25 1.41
H -0.16 -2.64 0.59
H -0.64 -1.59 -1.48
H -1.26 1.64 -1.79

Transition state (Å), 41.8 kcal/mol above it:
C 1.65 1.83 0.61
S 0.67 0.64 1.53
N 0.10 -0.27 0.17
C -0.53 -1.57 0.55
N -1.51 -1.83 -0.47
O -2.07 -0.52 -0.67
C -0.95 0.32 -0.85
O -0.19 0.13 -1.92
H 1.03 2.41 -0.06
H 2.09 2.49 1.36
H 2.44 1.32 0.06
H 0.62 -0.29 -0.92
H -1.02 -1.45 1.51
H 0.22 -2.36 0.59
H -1.03 -2.03 -1.35
H -1.28 1.33 -0.59

Product (Å), at +5.4 kcal/mol:
C 2.00 1.44 0.91
S 0.32 1.01 1.38
N -0.10 -0.04 0.10
C -0.43 -1.43 0.49
N -1.46 -1.83 -0.45
O -2.19 -0.61 -0.61
C -1.21 0.38 -0.75
O -0.78 0.45 -2.08
H 2.01 1.97 -0.04
H 2.37 2.09 1.69
H 2.62 0.55 0.86
H 0.17 0.36 -2.06
H -0.84 -1.45 1.50
H 0.43 -2.08 0.41
H -1.03 -1.99 -1.36
H -1.65 1.32 -0.44

Changing bonds at start, saddle and product (Å; atoms numbered as listed): N3–H12 1.01, 1.21, 2.22; N3–C7 3.27, 1.58, 1.46; O8–H12 3.69, 1.36, 0.96